Easiest reactions found, calculated (electronic energies, gas phase; products apart; closed-shell steps only)

Reactions of CSCOCOCC1CCC1
  COCSC.O=CC1CCC1   Ea = 361 ± 3 kJ/mol, ΔE = 48 ± 3 kJ/mol
  CSCOCOC1CCCC1   Ea = 374 ± 3 kJ/mol, ΔE = -81 ± 3 kJ/mol

* * *

Reactions of C=C(C)COCOCC1CC1
  C=CCCOCOCC(=C)C   Ea = 290 ± 2 kJ/mol, ΔE = -20 ± 2 kJ/mol
  C=C(C)COCO/C=C/CC   Ea = 339 ± 9 kJ/mol, ΔE = -30 ± 2 kJ/mol
  C=C(C)COCO.C=C1CC1   Ea = 359 ± 2 kJ/mol, ΔE = 111 ± 2 kJ/mol
  C=C(C)COC=O.CC1CC1   Ea = 369 ± 9 kJ/mol, ΔE = -46 ± 2 kJ/mol
  C=C(C)COC.O=CC1CC1   Ea = 377 ± 2 kJ/mol, ΔE = 37 ± 2 kJ/mol

* * *

Reactions of COCOCCCl
  C=COCOC.Cl   Ea = 265 ± 2 kJ/mol, ΔE = 65 ± 2 kJ/mol  (loss of hydrogen chloride)
  COCOC(C)Cl   Ea = 278 ± 2 kJ/mol, ΔE = -28 ± 2 kJ/mol
  COC.O=CCCl   Ea = 318 ± 2 kJ/mol, ΔE = 61 ± 2 kJ/mol
  C=O.COCCCl   Ea = 320 ± 2 kJ/mol, ΔE = 71 ± 2 kJ/mol  (loss of formaldehyde)

* * *

Reactions of C=C(C)COCOCCC#N
  C=C(C)COC.N#CCC=O   Ea = 303 ± 3 kJ/mol, ΔE = 51 ± 3 kJ/mol
  C=C(C)C.N#CCCOC=O   Ea = 307 ± 9 kJ/mol, ΔE = -59 ± 3 kJ/mol
  C=C(C)C.C=O.N#CCC=O   Ea = 365 ± 3 kJ/mol, ΔE = 83 ± 3 kJ/mol
  C#CC.COCOCCC#N   Ea = 483 ± 3 kJ/mol, ΔE = 143 ± 3 kJ/mol

* * *

Reactions of SCOCOCc1ccc(Cl)cc1
  C=S.OCOCc1ccc(Cl)cc1   Ea = 198 ± 4 kJ/mol, ΔE = 76 ± 4 kJ/mol
  C=C1C=CC(Cl)=CC1.O=COCS   Ea = 253 ± 4 kJ/mol, ΔE = 84 ± 4 kJ/mol
  C=O.SCOCc1ccc(Cl)cc1   Ea = 300 ± 4 kJ/mol, ΔE = 66 ± 4 kJ/mol  (loss of formaldehyde)
  CS.O=COCc1ccc(Cl)cc1   Ea = 321 ± 4 kJ/mol, ΔE = -44 ± 4 kJ/mol  (loss of methanethiol)
  COCc1ccc(Cl)cc1.O=CS   Ea = 322 ± 4 kJ/mol, ΔE = 26 ± 4 kJ/mol
  Cc1ccc(Cl)cc1.O=COCS   Ea = 326 ± 9 kJ/mol, ΔE = -49 ± 4 kJ/mol
  COCS.O=Cc1ccc(Cl)cc1   Ea = 331 ± 4 kJ/mol, ΔE = 33 ± 4 kJ/mol

* * *

Reactions of NCOCOCCl
  C=O.NCOCCl   Ea = 346 ± 2 kJ/mol, ΔE = 57 ± 2 kJ/mol  (loss of formaldehyde)
  COCCl.NC=O   Ea = 413 ± 9 kJ/mol, ΔE = -30 ± 2 kJ/mol

* * *

Reactions of COCOC
  C=O.COC   Ea = 330 ± 1 kJ/mol, ΔE = 72 ± 1 kJ/mol  (loss of formaldehyde)
  C=[O+][CH2-].CO   Ea = 351 ± 1 kJ/mol, ΔE = 301 ± 1 kJ/mol  (loss of methanol)
  C.COC=O   Ea = 374 ± 8 kJ/mol, ΔE = -69 ± 1 kJ/mol  (loss of methane)
  C.C=O.C=O   Ea = 394 ± 1 kJ/mol, ΔE = 87 ± 1 kJ/mol

* * *

Reactions of CS(=O)(=O)COCOCBr
  CS(=O)(O)=COCOCBr   Ea = 269 ± 3 kJ/mol, ΔE = 217 ± 3 kJ/mol  ([1,3] hydrogen shift)
  C=S(=O)(O)COCOCBr   Ea = 275 ± 3 kJ/mol, ΔE = 208 ± 3 kJ/mol  ([1,3] hydrogen shift)
  COCS(C)(=O)=O.O=CBr   Ea = 312 ± 3 kJ/mol, ΔE = 27 ± 3 kJ/mol
  C=O.CS(=O)(=O)COCBr   Ea = 362 ± 3 kJ/mol, ΔE = 72 ± 3 kJ/mol  (loss of formaldehyde)